Calculated barriers (gas phase, electronic energies; machine-learned potential, ±0.6 kcal/mol)

# CN(C=O)C(N)O
1. C/N=C/O.NC=O; barrier 21.9 kcal/mol
2. C/N=C/N.O=CO; barrier 51.0 kcal/mol
3. CN(C=N)C=O.O; barrier 51.2 kcal/mol
# C=C(CP)[C@H](N)CO[C@H](C)O
1. C=C(CP)C(N)CO.CC=O; barrier 48.9 kcal/mol
2. C.C=C(CP)C(N)COC=O; barrier 90.0 kcal/mol
# O[C@H]1CN[C@@H]1OCP
1. C=P.O[C@H]1CN[C@@H]1O; barrier 51.6 kcal/mol
2. OC1=CNC1.OCP; barrier 66.3 kcal/mol
3. CNC(C=O)OCP; barrier 79.7 kcal/mol
4. O.PCOC1C=CN1; barrier 85.5 kcal/mol